Computed reactions, easiest found (gas phase, electronic energies; products apart; closed-shell steps only)

Reactions of CC[Si@H]1OC(C)=N[C@H]1F

| product | barrier (kJ/mol) | reaction energy (kJ/mol) |
|---|---|---|
| CC[SiH](F)/C=N\C(C)=O | 107 ± 3 | -59 ± 3 |
| CC[SiH2]/C(F)=N\C(C)=O | 257 ± 3 | +125 ± 3 |
| C=C=N[C@@H](F)[Si@H](O)CC | 258 ± 3 | +104 ± 3 |
| C=C1N[C@@H](F)[Si@@H](CC)O1 | 296 ± 3 | +35 ± 3 |
| C/C=N/C(F)[Si](=O)CC | 307 ± 3 | +117 ± 3 |


Reactions of C[C@H]1C[C@H]2CN[C@]21CBr

| product | barrier (kJ/mol) | reaction energy (kJ/mol) |
|---|---|---|
| CCCC1CN=C1CBr | 385 ± 3 | -34 ± 3 |


Reactions of CC[C@H]1C(=O)C[C@H]1NCO

| product | barrier (kJ/mol) | reaction energy (kJ/mol) |
|---|---|---|
| C=O.CC[C@H]1C(=O)C[C@H]1N | 175 ± 3 | +68 ± 3 |
| C=N[C@@H]1CC(=O)[C@@H]1CC.O | 222 ± 3 | +44 ± 3 |
| CCCC1CC(=O)OCN1 | 274 ± 3 | -124 ± 3 |
| CC[C@H]1C(O)=C[C@H]1NCO | 347 ± 3 | +57 ± 3 |


Reactions of Cc1c[nH]n(P)c1=O

| product | barrier (kJ/mol) | reaction energy (kJ/mol) |
|---|---|---|
| CC1=C([O-])[N+](P)=NC1 | 209 ± 2 | +150 ± 2 |
| CC1=C([O-])[N+](=P)NC1 | 273 ± 2 | +147 ± 9 |
| CC1[C]NN(P)C1=O | 278 ± 2 | +164 ± 2 |
| Cc1cnn(P)c1O | 480 ± 2 | +2 ± 2 |